Calculated reaction path (electronic energies, gas phase; ±2 kJ/mol)

CC(C)P(C)C=S → C/P=C/S.C=CC (loss of propene)

Start (Å)
C -1.768 0.211 1.250
C -0.354 0.450 0.722
C -0.339 1.497 -0.385
P 0.485 -1.153 0.319
C 2.208 -0.626 -0.040
C -0.046 -1.630 -1.327
S -1.528 -1.520 -1.988
H -2.177 1.144 1.640
H -1.776 -0.529 2.050
H -2.419 -0.142 0.452
H 0.262 0.812 1.553
H 0.672 1.728 -0.717
H -0.790 2.421 -0.022
H -0.916 1.158 -1.245
H 2.270 0.161 -0.790
H 2.776 -1.489 -0.383
H 2.662 -0.275 0.885
H 0.732 -2.161 -1.881

Saddle point (Å), 181 kJ/mol above the start
C -1.935 0.295 0.909
C -0.574 0.568 0.984
C 0.020 1.638 0.116
P 0.637 -1.555 0.192
C 2.292 -0.835 -0.204
C -0.195 -1.413 -1.278
S -1.868 -1.715 -1.248
H -2.557 0.990 0.355
H -2.413 -0.217 1.735
H -2.060 -0.712 -0.071
H -0.038 0.287 1.880
H 1.094 1.529 -0.013
H -0.160 2.615 0.571
H -0.451 1.636 -0.865
H 2.294 -0.281 -1.142
H 3.023 -1.642 -0.264
H 2.607 -0.171 0.602
H 0.239 -0.958 -2.165

Product (Å), +97 kJ/mol from the start
C -2.616 0.367 1.507
C -1.419 0.941 1.393
C -1.086 2.015 0.409
P 1.427 -1.138 -0.049
C 3.205 -1.357 -0.501
C 0.696 -1.173 -1.558
S -1.004 -1.014 -1.895
H -3.444 0.668 0.877
H -2.801 -0.412 2.233
H -1.411 -0.814 -0.631
H -0.615 0.608 2.039
H -0.286 1.688 -0.259
H -0.732 2.913 0.919
H -1.953 2.279 -0.194
H 3.357 -1.367 -1.578
H 3.574 -2.292 -0.080
H 3.789 -0.546 -0.067
H 1.269 -1.308 -2.470

Bond lengths, start to saddle to product (Å; atoms in order): C1–H10 1.09, 1.41, 2.72; C2–P4 1.85, 2.57, 3.81; S7–H10 2.94, 1.56, 1.34